[R]c1cc(Br)[nH]n1 ([1,5] hydrogen shift): calculated barriers against R (gas phase, electronic energies; lowest routes found; ±0.6 kcal/mol)

R = cyanomethyl: N#CCc1cc(Br)[nH]n1 → N#CCc1cc(Br)n[nH]1

R,barrier / kcal/mol,reaction energy / kcal/mol
aminomethyl,49.5,-2.4
H,49.7,-1.0
vinyl,50.1,-0.3
ethynyl,50.1,-1.6
cyanomethyl,50.7,0.6
trifluoromethyl,51.6,0.5